Lowest calculated barriers found (gas phase, no zero-point energy; reactants and products apart; closed-shell steps only)

# N=C=NO
→ OC1=NN1: Ea = 41.9 ± 2.0 kcal/mol, ΔE = +5.2 ± 0.3 kcal/mol
→ N=C1NO1: Ea = 57.0 ± 0.4 kcal/mol, ΔE = +7.6 ± 0.3 kcal/mol
→ NC#[N+][O-]: Ea = 60.0 ± 0.3 kcal/mol, ΔE = +9.8 ± 0.3 kcal/mol  ([1,4] hydrogen shift)
→ N=C=[NH+][O-]: Ea = 63.1 ± 0.3 kcal/mol, ΔE = +28.8 ± 0.3 kcal/mol  ([1,2] hydrogen shift)
→ ON1C=N1: Ea = 69.1 ± 0.3 kcal/mol, ΔE = +37.5 ± 0.3 kcal/mol
→ N=CN=O: Ea = 74.2 ± 2.0 kcal/mol, ΔE = +9.7 ± 0.3 kcal/mol  ([1,3] hydrogen shift)

# C=CC(C)(C)C(C)(S)C(C)C
→ C=C(S)C(C)C.CC=C(C)C: Ea = 57.3 ± 0.8 kcal/mol, ΔE = +11.9 ± 0.8 kcal/mol
→ C=CC(C)(C)C(=C)C(C)C.S: Ea = 61.7 ± 0.8 kcal/mol, ΔE = +14.1 ± 0.8 kcal/mol  (loss of hydrogen sulfide)
→ C=CC(C)C.CC(=S)C(C)C: Ea = 68.4 ± 0.8 kcal/mol, ΔE = +10.6 ± 0.8 kcal/mol
→ C=CC(C)(C)C(C)=S.CCC: Ea = 74.7 ± 0.8 kcal/mol, ΔE = +11.5 ± 0.8 kcal/mol
→ CC1(C)CCC(C)(C)C1(C)S: Ea = 102.5 ± 0.8 kcal/mol, ΔE = -20.7 ± 0.8 kcal/mol
→ CC(C)C1(S)CCCC1(C)C: Ea = 106.3 ± 0.8 kcal/mol, ΔE = -20.7 ± 0.8 kcal/mol

# C/N=C/C(CN)=N/C
→ C=N/C(=C/NC)CN: Ea = 45.5 ± 0.6 kcal/mol, ΔE = +4.8 ± 0.6 kcal/mol
→ C/N=C/C1(NC)CN1: Ea = 74.0 ± 0.6 kcal/mol, ΔE = +13.5 ± 0.6 kcal/mol
→ C=N/C=C(\CN)NC: Ea = 80.8 ± 0.6 kcal/mol, ΔE = +0.2 ± 0.6 kcal/mol  ([1,5] hydrogen shift)

# NSON=C=O.O=C(F)N1C=N1
→ NSO/N=C(/O)C1=NN1C(=O)F: Ea = 47.7 ± 0.9 kcal/mol, ΔE = -22.0 ± 0.8 kcal/mol  (addition)

# CC[C@H]1[C@@H](O)[C@@H]1OC
→ CCCC(C=O)OC: Ea = 71.1 ± 0.4 kcal/mol, ΔE = -18.4 ± 0.3 kcal/mol
→ CCC(C=O)COC: Ea = 72.0 ± 0.3 kcal/mol, ΔE = -18.5 ± 0.3 kcal/mol

# CO/N=C(\C#CC#CN)CF
→ CC(=C=C(CF)N=O)C#CN: Ea = 68.2 ± 0.8 kcal/mol, ΔE = +8.0 ± 0.8 kcal/mol  ([1,5] shift of a group)

# C1=CC2(CO2)O1
→ O=C/C=C1\CO1: Ea = 18.3 ± 0.3 kcal/mol, ΔE = -20.4 ± 0.2 kcal/mol  (ring opening)
→ C#C.O=C1CO1: Ea = 66.9 ± 0.4 kcal/mol, ΔE = +10.3 ± 0.2 kcal/mol  (retro-[2+2] cycloaddition)
→ C#CC(=O)CO: Ea = 83.7 ± 0.4 kcal/mol, ΔE = -23.7 ± 0.2 kcal/mol

# COC1=C=NOC(N)C1
→ C=C(C#N)OC.NC=O: Ea = 1.1 ± 0.6 kcal/mol, ΔE = -71.1 ± 0.6 kcal/mol  (retro-[4+2] cycloaddition)

# CC(=O)C(O)(Cl)CO
→ CC(=O)C(=O)CO.Cl: Ea = 42.1 ± 0.6 kcal/mol, ΔE = +14.3 ± 0.6 kcal/mol  (loss of hydrogen chloride)
→ C/C(O)=C(/O)Cl.C=O: Ea = 48.2 ± 0.6 kcal/mol, ΔE = +37.8 ± 0.6 kcal/mol  (loss of formaldehyde)
→ C[C@]1(O)OC[C@@]1(O)Cl: Ea = 59.2 ± 0.6 kcal/mol, ΔE = +16.2 ± 0.6 kcal/mol
→ C=C(O)C(O)(Cl)CO: Ea = 75.1 ± 0.6 kcal/mol, ΔE = +14.1 ± 0.6 kcal/mol  ([1,3] hydrogen shift)

# NCCC1C=CCN1
→ C1C[C@H]2NCC[C@H]2N1: Ea = 55.2 ± 0.6 kcal/mol, ΔE = -12.5 ± 0.6 kcal/mol
→ CCN.c1cc[nH]c1: Ea = 64.3 ± 0.6 kcal/mol, ΔE = -5.6 ± 0.6 kcal/mol
→ NCC[C@]12C[C@H]1CN2: Ea = 68.4 ± 0.6 kcal/mol, ΔE = +27.1 ± 0.6 kcal/mol
→ C=CC1C=CCN1.N: Ea = 71.9 ± 0.6 kcal/mol, ΔE = +15.0 ± 0.6 kcal/mol  (loss of ammonia)
→ C=CC/N=C\CCN: Ea = 86.7 ± 0.6 kcal/mol, ΔE = +14.6 ± 0.6 kcal/mol

# CC1CC2=C(N)N(CO2)C1
→ C=C1OCN=C1N.C=CC: Ea = 21.8 ± 0.7 kcal/mol, ΔE = -28.5 ± 0.7 kcal/mol  (retro-[4+2] cycloaddition)
→ C[C@H]1C[C@@H]2OCN(C1)C2=N: Ea = 62.8 ± 0.7 kcal/mol, ΔE = -42.2 ± 0.7 kcal/mol  ([1,3] hydrogen shift)

# CC#CC1CC1.S=C1ONS1
→ CC1=C(C2CC2)C(=S)ONS1: Ea = 42.3 ± 0.8 kcal/mol, ΔE = -51.9 ± 0.8 kcal/mol
→ CC(=C=C1CC1)C1(S)ONS1: Ea = 42.5 ± 0.8 kcal/mol, ΔE = +5.7 ± 0.8 kcal/mol  (addition)
→ CC(=C=C1CC1)SC1ONS1: Ea = 43.1 ± 0.8 kcal/mol, ΔE = +9.1 ± 0.8 kcal/mol  (addition)